Calculated barriers (gas phase, electronic energies)

CN1OC1(N)C(=O)Cl

| product | barrier (kJ/mol) | kind |
|---|---|---|
| CN(Cl)C(N)=O.[C-]#[O+] | 151 ± 2 | loss of carbon monoxide |
| CN([O-])C(=[NH2+])C(=O)Cl | 155 ± 9 | ring opening |
| CN(N)C(=O)C(=O)Cl | 166 ± 9 |  |
| C=NO/C(N)=C(\O)Cl | 173 ± 2 |  |
| CN(C(N)=O)C(=O)Cl | 183 ± 9 |  |
| C=NC(N)(O)C(=O)Cl | 206 ± 2 |  |
| CN1OC(=O)C1(N)Cl | 244 ± 2 |  |

COC(S)(N(C)C)N(C)O

| product | barrier (kJ/mol) | kind |
|---|---|---|
| COC([S-])(N(C)O)[NH+](C)C | 98 ± 3 | [1,3] hydrogen shift |
| CN(C)C(=S)N(C)O.CO | 163 ± 3 | loss of methanol |

CC#C[C@@H]1CNC[C@@H]1C

| product | barrier (kJ/mol) | kind |
|---|---|---|
| C=CCNCC=C=CC | 220 ± 3 |  |
| CC#C[C-]1C[NH2+]CC1C | 282 ± 3 | hydrogen shift |
| C/C=C1\[C@@H]2CN1C[C@@H]2C | 356 ± 3 |  |